Computed reactions and their energies (gas phase, electronic energies; reactants and products apart; machine-learned potential, ±0.02 eV)

From C=N[C@@]1(O)SC[C@@H]1C
- C=NC(=O)C(C)CS: reaction energy -0.48 eV
- CC1CSCN=C1O: reaction energy -1.17 eV  ([1,3] shift of a group)
- C=N.CC1CSC1=O: reaction energy 0.11 eV
- C/N=C(/O)C(C)C=S: reaction energy -0.22 eV
- C=CCS/C(O)=N/C: reaction energy -0.05 eV
- C=CC.C=NC(O)=S: reaction energy 0.62 eV  (retro-[2+2] cycloaddition)

From CC(=O)O.O=C/C=C\C1CCC1
- CC(=O)OC(CC=O)C1CCC1: reaction energy -0.62 eV  (addition)
- C=C(O)OC(O)/C=C\C1CCC1: reaction energy 0.87 eV  (addition)

From CC(=O)NCN.P
- CC(O)(P)NCN: reaction energy 0.39 eV  (addition)
- CC(NCN)OP: reaction energy 0.09 eV  (addition)
- CC=O.NCNP: reaction energy 0.72 eV